[1,5] hydrogen shift: 8 computed examples (gas phase, electronic energies; closed-shell steps only; machine-learned potential, ±0.03 eV)

barrier in eV
- OC1C=CC1=C=S → OC1=CC=C1C=S: 3.29
- C=C(C=C=N)C(C)C → C/C(=C\C#N)C(C)C: 1.67
- C/C=C/C(CBr)=C(/N)CC → C/C=C(N)/C(=C\CC)CBr: 1.71
- C=C/C(=N\C=O)C(N)=O → C/C=C(\N=C=O)C(N)=O: 1.11
- NN(/C=C\CSS[SiH3])CS → N/[N+](=C/CCSS[SiH3])C[S-]: 1.25
- CNC1=C2C(=O)CCC12 → C/N=C1/C2=C(O)CCC21: 1.39
- C/C=C(F)/C(C)=N\N → CC/C(F)=C(/C)N=N: 1.36
- CC/C(C)=C(\C=O)C(Br)C=N → C/C=C(C)/C(=C\O)C(Br)C=N: 1.43